Calculated relative energies of isomers, kcal/mol (gas phase, electronic energies; best shapes found; machine-learned potential, ±0.5 kcal/mol)

C=CC(C)=C(Cl)Cl < CC1=C(Cl)C(Cl)C1 ≈ C=C(C)C=C(Cl)Cl < C[C@@]12C[C@@H]1C2(Cl)Cl < C[C@@]1(Cl)[C@H]2C[C@]21Cl
0, 2, 2, 24, 27

---

C[C@]1(C=O)NC[C@@](C)(F)O1 < C/C(C=O)=N/CC(C)(O)F ≈ CC(=C/O)/N=C/C(C)(O)F < C=N/C(C)=C\OC(C)(O)F
0, 7, 7, 18